Computed reactions and their energies (gas phase, electronic energies; products apart; ±0.6 kcal/mol)

product, reaction energy (kcal/mol)

**C=CCC=C=NC(=C)F**
C=C(F)/N=C1/C[C@@H]2C[C@H]12	-2.3
C#CN(CC=C)C(=C)F	20.1  ([3,3] sigmatropic shift)
FC1=NC2=CCC(C2)C1	-10.8
C=C=NC#CCC=C.F	31.7  (loss of hydrogen fluoride)
C#CN=C=CCC=C.F	35.1  (loss of hydrogen fluoride)

**COC/C(C)=C(\Cl)CS**
C=C(C)C(Cl)CS.C=O	8.4  (loss of formaldehyde)
C=C(Cl)C(=C)COC.S	20.4  (loss of hydrogen sulfide)
COC[C@@H](C)[C@]1(Cl)CS1	-1.8
C=C(Cl)/C(C)=C\OC.S	17.4  (loss of hydrogen sulfide)